Halogen transfer: 6 computed examples (gas phase, electronic energies; relative to the pair in contact; products in contact; closed-shell steps only; machine-learned potential)

(reaction energy, barrier; eV)
- Fc1ccc(CBr)cc1.O=[N+]=O → O=[N+]([O-])Br.[CH2+]c1ccc(F)cc1: 0.08 ± 0.04, 0.51 ± 0.04
- CC#[O+].FCBr → CC(=O)F.[CH2+]Br: 1.07 ± 0.02, 1.09 ± 0.02
- O=C(O)CBr.[Cl-] → C=C([O-])O.ClBr: 1.96 ± 0.09, 2.09 ± 0.09
- NC(=O)CBr.[C-]#N → C=C(N)[O-].N#CBr: 1.97 ± 0.09, 2.38 ± 0.09
- NCCBr.[C-]#N → N#CBr.[CH2-]CN: 2.34 ± 0.09, 2.68 ± 0.09
- BrCCc1ccccc1.[C-]#N → N#CBr.[CH2-]Cc1ccccc1: 2.33 ± 0.09, 2.74 ± 0.09